Easiest reactions found, calculated (gas phase, electronic energies; reactants and products apart; closed-shell steps only; from a machine-learned potential)

**CN/N=C(/F)Cl.NOC1CC=N1**
1. CNN[C@@](F)(Cl)[C@H]1CC(ON)=N1; barrier 190 ± 4 kJ/mol, ΔE = -127 ± 4 kJ/mol

---

**C=NCC(C)(F)CN**
1. CC1(F)CNCNC1; barrier 213 ± 2 kJ/mol, ΔE = -46 ± 2 kJ/mol
2. C/C(F)=C/N.C=NC; barrier 237 ± 2 kJ/mol, ΔE = 102 ± 2 kJ/mol
3. C=NCC(=C)CN.F; barrier 246 ± 2 kJ/mol, ΔE = 82 ± 2 kJ/mol
4. C=NC/C(C)=C\N.F; barrier 261 ± 2 kJ/mol, ΔE = 56 ± 2 kJ/mol
5. C=N/C=C(/C)CN.F; barrier 262 ± 2 kJ/mol, ΔE = 58 ± 2 kJ/mol
6. C=C(F)CN.C=NC; barrier 269 ± 2 kJ/mol, ΔE = 123 ± 2 kJ/mol
7. C=NC(C)(CN)CF; barrier 343 ± 2 kJ/mol, ΔE = 21 ± 2 kJ/mol
8. NCC1(F)CCNC1; barrier 422 ± 2 kJ/mol, ΔE = -39 ± 2 kJ/mol
9. C=N.C=NCC(C)F; barrier 461 ± 2 kJ/mol, ΔE = 110 ± 2 kJ/mol

---

**FC(F)=C=C=CCCl**
1. C=CC#CC(F)(F)Cl; barrier 190 ± 2 kJ/mol, ΔE = -51 ± 2 kJ/mol
2. C=CC(Cl)=C=C(F)F; barrier 206 ± 9 kJ/mol, ΔE = -32 ± 2 kJ/mol

---

**C=C(C)CC(C)(C)Br**
1. Br.C=C(C)C=C(C)C; barrier 193 ± 2 kJ/mol, ΔE = 82 ± 3 kJ/mol
2. Br.C=C(C)CC(=C)C; barrier 194 ± 2 kJ/mol, ΔE = 88 ± 2 kJ/mol
3. C=C(C)C(Br)C(C)C; barrier 250 ± 2 kJ/mol, ΔE = 1 ± 2 kJ/mol
4. C=C(C)CC(C)CBr; barrier 270 ± 2 kJ/mol, ΔE = 9 ± 2 kJ/mol
5. CC1(C)CC(C)(Br)C1; barrier 411 ± 2 kJ/mol, ΔE = 10 ± 2 kJ/mol

---

**C[C@@H]1CN(N)S[C@H]1C**
1. C[C@H](S)[C@H](C)CN=N; barrier 197 ± 9 kJ/mol, ΔE = 18 ± 2 kJ/mol
2. C[C@H](S)[C@H](C)/C=N/N; barrier 204 ± 9 kJ/mol, ΔE = -5 ± 2 kJ/mol

---

**CC/N=C(\Cl)C(OC)C(=N)O**
1. CC/N=C(\Cl)C(OC)C(N)=O; barrier 158 ± 3 kJ/mol, ΔE = -43 ± 3 kJ/mol
2. CCN/C(Cl)=C\OC.N#CO; barrier 232 ± 3 kJ/mol, ΔE = 162 ± 3 kJ/mol
3. C=O.CCN/C(Cl)=C/C(=N)O; barrier 240 ± 3 kJ/mol, ΔE = 63 ± 3 kJ/mol
4. CC/N=C(\Cl)C(C#N)OC.O; barrier 295 ± 3 kJ/mol, ΔE = 64 ± 3 kJ/mol
5. C=C.COC(C(=N)O)C(=N)Cl; barrier 315 ± 3 kJ/mol, ΔE = 99 ± 3 kJ/mol